Computed barriers and reaction energies (gas phase, no zero-point energy; products apart, ions in contact)

reactant: CN1[C@@]2(O)B(N)[C@@]12[C@H:1](N)[Cl:2]
product: CN1[C@@]2(O)B(N)[C@@]12[CH:1]=[NH2+].[Cl-:2]
bonds: broken C1–Cl2
reaction energy: -1.9 ± 0.7 kcal/mol
barrier: 19.4 ± 0.7 kcal/mol

reactant: C[N:1]1[C@@:2]2([OH:3])B(N)[C@@:4]12[C@H](N)Cl
product: C[NH+:1]1[C:2](=[O:3])[B-](N)=[C:4]1C(N)Cl
bonds: broken C2–C4, O3–H5; formed N1–H5
reaction energy: -23.2 ± 0.7 kcal/mol
barrier: 31.1 ± 0.7 kcal/mol

reactant: C[N:1]1[C@@:2]2(O)[B:3](N)[C@@:4]12[C@H](N)Cl
product: C/[N:1]=[C:2](/O)[C:4](C(N)Cl)=[B:3]N
bonds: broken N1–C4, C2–B3
reaction energy: -23.6 ± 0.7 kcal/mol
barrier: 32.4 ± 0.7 kcal/mol

reactant: CN1[C@@:1]2(O)[B:2](N)[C@@:3]12[C@H](N)Cl
product: CN([C:1]O)/[C:3](C(N)Cl)=[B:2]\N
bonds: broken C1–B2, C1–C3
reaction energy: 17.2 ± 0.7 kcal/mol
barrier: 38.3 ± 0.7 kcal/mol

reactant: NB1[C@:3]2(O)[N:2]([CH3:1])[C@:4]12[C@H](N)Cl
product: NB1[C@@:3](O)([CH3:1])[N:2]=[C:4]1[C@H](N)Cl
bonds: broken C1–N2, C3–C4; formed C1–C3
reaction energy: -34.1 ± 0.7 kcal/mol
barrier: 45.4 ± 2.1 kcal/mol

reactant: CC/C(=C(\NC)[SH:3])[CH2:1][F:2]
product: CCC(C(NC)=[S:3])=[CH2:1].[FH:2]
bonds: broken C1–F2, S3–H4; formed F2–H4
reaction energy: -10.4 ± 0.6 kcal/mol
barrier: 19.7 ± 0.6 kcal/mol

reactant: CC/C(CF)=C(/[SH:1])[NH:2]C
product: CC/C(CF)=C(/[S-:1])[NH2+:2]C
bonds: broken S1–H3; formed N2–H3
reaction energy: 14.0 ± 0.6 kcal/mol
barrier: 28.4 ± 0.6 kcal/mol

reactant: CC/[C:1](CF)=C(\NC)[SH:2]
product: CC[CH:1](CF)C(NC)=[S:2]
bonds: broken S2–H3; formed C1–H3
reaction energy: -19.3 ± 0.6 kcal/mol
barrier: 40.6 ± 0.6 kcal/mol

reactant: C[NH:3]/C(S)=C(/CF)[CH2:2][CH3:1]
product: C/[N:3]=C(\S)C(CF)=[CH2:2].[CH4:1]
bonds: broken C1–C2, N3–H4; formed C1–H4
reaction energy: 12.2 ± 0.6 kcal/mol
barrier: 65.1 ± 0.6 kcal/mol

reactant: C[C@@H](O)[C@:3](C)(C#[C:4]Cl)[O:2][CH3:1]
product: CC(O)[C:3](C)=C=[CH:4]Cl.[CH2:1]=[O:2]
bonds: broken C1–H5, O2–C3; formed C4–H5
reaction energy: 4.7 ± 0.7 kcal/mol
barrier: 44.1 ± 0.7 kcal/mol

reactant: CO[C@@:1](C)(C#[C:2]Cl)[C@H:3](O)[CH3:4]
product: CO[C:1](C)=C=[CH:2]Cl.O[CH:3]=[CH2:4]
bonds: broken C1–C3, C4–H5; formed C2–H5
reaction energy: 14.4 ± 0.7 kcal/mol
barrier: 57.3 ± 0.7 kcal/mol

reactant: CO[C@](C)([C@@H](C)[OH:3])[C:1]#[C:2]Cl
product: CO[C@]1(C)[C@@H](C)[O:3]/[C:1]1=[CH:2]/Cl
bonds: broken O3–H4; formed C1–O3, C2–H4
reaction energy: -13.1 ± 0.7 kcal/mol
barrier: 70.5 ± 0.7 kcal/mol

reactant: CC1=N[CH2:1][N:2]=C1P
product: Cc1n[cH:1][nH:2]c1P
bonds: broken C1–H3; formed N2–H3
reaction energy: -15.8 ± 0.5 kcal/mol
barrier: 36.6 ± 0.5 kcal/mol

reactant: CC1=[N:1][CH2:2]N=C1P
product: Cc1c(P)n[cH:2][nH:1]1
bonds: broken C2–H3; formed N1–H3
reaction energy: -14.5 ± 0.5 kcal/mol
barrier: 37.8 ± 0.5 kcal/mol

reactant: CC1=NC[N:1]=C1[PH2:2]
product: CC1=NC[NH:1]C1=[PH:2]
bonds: broken P2–H3; formed N1–H3
reaction energy: -1.1 ± 0.5 kcal/mol
barrier: 47.6 ± 0.5 kcal/mol

reactant: CC1=NC[N:1]=[C:2]1[PH2:3]
product: CC1=NC[N:1]2[CH:2]1[PH:3]2
bonds: broken P3–H4; formed N1–P3, C2–H4
reaction energy: 9.9 ± 0.5 kcal/mol
barrier: 58.6 ± 2.1 kcal/mol

reactant: PC1=NC[N:2]=C1[CH3:1]
product: PC1=NC[NH:2]C1=[CH2:1]
bonds: broken C1–H3; formed N2–H3
reaction energy: 10.4 ± 0.5 kcal/mol
barrier: 77.5 ± 0.5 kcal/mol

reactant: C[C:1]1=NCN=[C:2]1[PH2:3]
product: C/[CH:1]=N/CN=[C:2]=[PH:3]
bonds: broken C1–C2, P3–H4; formed C1–H4
reaction energy: 27.5 ± 0.5 kcal/mol
barrier: 82.3 ± 0.5 kcal/mol

reactant: N[CH2:1][CH2:2][O:3]C(F)=[C:4]=O
product: N[CH:1]=[CH2:2].O=[CH:4]C(F)=[O:3]
bonds: broken C1–H5, C2–O3; formed C4–H5
reaction energy: -25.0 ± 0.6 kcal/mol
barrier: 32.2 ± 0.6 kcal/mol

reactant: N[CH2:1]CO[C:2](F)=[C:3]=O
product: N[C@H:1]1CO[C@:2]1(F)[CH:3]=O
bonds: broken C1–H4; formed C1–C2, C3–H4
reaction energy: -25.3 ± 0.6 kcal/mol
barrier: 37.5 ± 0.6 kcal/mol

reactant: C=C=C1[C@H](F)[O:1][C@H:2]1[SH:3]
product: C=C=C(C(F)[OH:1])[CH:2]=[S:3]
bonds: broken O1–C2, S3–H4; formed O1–H4
reaction energy: -15.0 ± 0.6 kcal/mol
barrier: 40.9 ± 0.6 kcal/mol

reactant: C=[C:1]=C1[C@H](F)O[C@H:2]1S
product: C=[CH:1]C1=[C:2](S)OC1F
bonds: broken C2–H3; formed C1–H3
reaction energy: -12.1 ± 0.6 kcal/mol
barrier: 91.1 ± 0.6 kcal/mol